Loss of propene, calculated reaction energy (electronic energies, gas phase; products apart; closed-shell steps only; from a machine-learned potential)

(reaction energy; kJ/mol)
C=CCSC1CCC(=O)O1 → C=CC.O=C1CCC(=S)O1: 60 ± 3
C=CCC(O)OC(=C)C → C=C(C)OC=O.C=CC: 25 ± 2
C=C(Cl)N(N)C(C)C → C/C(Cl)=N\N.C=CC: 45 ± 2
C=C(C)C(C)(CC)C(C)C → C=CC.CCC(C)=C(C)C: 84 ± 2
CC(C)C1(CO)CN=C1Cl → C=CC.OCC1=C(Cl)NC1: 155 ± 3
CCCOC(Cl)C(=O)OCN → C=CC.NCOC(=O)C(O)Cl: 53 ± 3
BN=C(CC)CCC → B/N=C\CC.C=CC: 117 ± 2
C=C(C)C(C)(O)SCC → C=CC.CCSC(C)=O: 15 ± 3
C=C(C)[C@H](O)C[C@H](Cl)CF → C=CC.O=CCC(Cl)CF: 69 ± 3